Computed activation energies (electronic energies, gas phase; relative to separate molecules; machine-learned potential, ±0.8 kcal/mol)

**O=C=CC1CO1.c1c[nH]cn1**
* O=C(C[C@@H]1CO1)[C@@H]1C=NC=N1, Ea = 43.7 kcal/mol
* C(#C[C@@H]1CO1)O[C@@H]1CN=CN1, Ea = 51.2 kcal/mol
* O=C=C([C@@H]1C=NCN1)[C@@H]1CO1, Ea = 53.6 kcal/mol

**C=[N+](C)[O-].C[Si](C)(C)C=C=O**
* CN(O)CC(=C=O)[Si](C)(C)C, Ea = 21.9 kcal/mol
* CN(CC=C=O)O[Si](C)(C)C, Ea = 26.1 kcal/mol

**BC(=C=S)NC**
* C/[NH+]=C1\BC1[S-], Ea = 16.9 kcal/mol
* [BH2-]=C1[C]S[NH+]1C, Ea = 56.9 kcal/mol
* C/N=C1\[BH2-][S+]=C1, Ea = 61.4 kcal/mol